Calculated relative energies of isomers, kcal/mol (gas phase, electronic energies; best shapes found; ±0.7 kcal/mol)

CC(=O)C(=O)CCCl  0
CC(=O)[C@]1(O)C[C@H]1Cl  17
C=C(O)[C@]1(O)C[C@H]1Cl  30
C[C@@]1(O)O[C@]12C[C@H]2Cl  46

---

N#CC1=CC(N=C=O)C1=C=O  0
N#CO/C(C#N)=C/C=C=C=O  32
N#COC1(C#N)C=CC1=C=O  33
N#COC1=C(C(=O)C#N)C=C1  58

---

CCC(C)/C(=N\C)NC  0
CC[C@H](C)[C@@H](C=N)NC  6
CC[C@H](C)[C@@]1(NC)CN1  19

---

CC(C)C1(CN)CNSC1  0
CC(C)CC(N)(C=S)CN  3
CC(C)C(C=S)(CN)CN  6